Computed reactions and their energies (gas phase, no zero-point energy; products apart; closed-shell steps only; from a machine-learned potential, ±0.6 kcal/mol)

**CC1=NOC(F)SC1**
* C=S.CC#N.O=CF, ΔE = -6.0 kcal/mol
* C=C(C)N=O.FC=S, ΔE = 42.9 kcal/mol  (retro-[4+2] cycloaddition)
* C=C1CSC(F)ON1, ΔE = 12.2 kcal/mol  ([1,3] hydrogen shift)
* C/C(CF)=N/OC=S, ΔE = 8.7 kcal/mol

**C=C=C(C#N)OCO**
* C=CC(=O)C#N.C=O, ΔE = -7.5 kcal/mol  (loss of formaldehyde)
* CC#CC#N.O=CO, ΔE = -17.7 kcal/mol  (loss of formic acid)
* C=C=C(O)C#N.C=O, ΔE = 16.6 kcal/mol  (loss of formaldehyde)
* CC1=C(C#N)OCO1, ΔE = -27.4 kcal/mol
* C=C=C=C=N.O=CO, ΔE = 15.4 kcal/mol  (loss of formic acid)
* C#CC(=C=N)OCO, ΔE = 30.5 kcal/mol  ([1,5] hydrogen shift)

**COC1=C(C)CCNC1**
* C=C/C(C)=C(\CN)OC, ΔE = 12.2 kcal/mol
* C=NCC(OC)=C(C)C, ΔE = 16.7 kcal/mol